Loss of formaldehyde, calculated barrier and reaction energy (electronic energies, gas phase; products apart; closed-shell steps only)

barrier, reaction energy in kJ/mol
- N/C=C(\O)C(=S)CO → C=O.NCC(O)=C=S: 307 ± 2, 203 ± 2
- CC(C)=CCNCO → C=O.CC(C)=CCN: 167 ± 2, 74 ± 2
- B/C(CO)=C(/C)O → B/C=C(/C)O.C=O: 325 ± 2, 74 ± 2
- CC1(CCO)CNC1 → C=O.CC1(C)CNC1: 332 ± 3, 88 ± 2
- C=C(CO)C(=C)C(C)(C)Br → C=C=C(C)C(C)(C)Br.C=O: 228 ± 3, 120 ± 3
- OCc1c[nH]c2ccccc12 → C=O.c1ccc2[nH]ccc2c1: 339 ± 3, 85 ± 3
- CC/C(=C/B(C=O)NC)OC → C=O.CC/C=C/B(C=O)NC: 400 ± 3, 71 ± 3
- O=CC1CC1 → C1=CC1.C=O: 414 ± 2, 256 ± 1
- O=C(CO)C1CC1 → C=O.O=CC1CC1: 446 ± 1, 114 ± 1
- OCCc1c[nH]c2ccccc12 → C=C1CNc2ccccc21.C=O: 218 ± 4, 156 ± 4